Calculated reaction energies (electronic energies, gas phase; products apart; closed-shell steps only; machine-learned potential, ±0.6 kcal/mol)

C=CO[CH2:1][C:2](C)(C)[F:3] → C=CO[CH:1]=[C:2](C)C.[FH:3] (loss of hydrogen fluoride): broken C1-H4, C2-F3; formed F3-H4; ΔE = +16 kcal/mol

C=COC[C:1](C)([CH3:2])[F:3] → C=COC[C:1](C)=[CH2:2].[FH:3] (loss of hydrogen fluoride): broken C1-F3, C2-H4; formed F3-H4; ΔE = +18 kcal/mol

CC(C)(F)[CH2:3][O:2]C=[CH2:1] → CC(C)(F)[CH2:3][CH2:1]C=[O:2] ([1,3] shift of a group): broken O2-C3; formed C1-C3; ΔE = -17 kcal/mol

CC(F)(CO[CH:2]=[CH2:1])[CH3:3] → C[C@@]1(F)CO[C@H:2]([CH3:1])[CH2:3]1 (rearrangement): broken C3-H4; formed C1-H4, C2-C3; ΔE = -15 kcal/mol

CC(F)(C[O:2]C=[CH2:1])[CH3:3] → CC1(F)C[OH+:2][CH-][CH2:1][CH2:3]1 (rearrangement): broken C3-H4; formed C1-C3, O2-H4; ΔE = +68 kcal/mol